Loss of hydrogen, calculated (gas phase, no zero-point energy; relative to the pair in contact; products in contact; closed-shell steps only; from a machine-learned potential)

(reaction energy, barrier; kcal/mol)
FC1CO1.[BH4-] | C=CF.[BH2-]=O.[H][H] | -28.1 ± 0.3 | 59.8 ± 2.0
NC1CO1.[BH4-] | C=CN.[BH2-]=O.[H][H] | -38.7 ± 0.4 | 68.3 ± 2.0
C1CC1C1CO1.[BH4-] | C=CC1CC1.[BH2-]=O.[H][H] | -31.4 ± 0.5 | 68.1 ± 2.1
CC(=O)OC1CO1.[BH4-] | C=COC(C)=O.[BH2-]=O.[H][H] | -32.0 ± 0.6 | 59.0 ± 2.1
OCCC1CO1.[BH4-] | CCC1CO1.[BH2-]=O.[H][H] | -14.8 ± 0.5 | 104.2 ± 2.1